Calculated barriers (electronic energies, gas phase)

{"reactant": "CS(=O)(=O)N(C(=O)O)c1ccco1", "reactions_kj_mol": [{"product": "CS(=O)(O)=Nc1ccco1.O=C=O", "barrier": 88, "error": 4, "type": "loss of carbon dioxide"}, {"product": "CS(=O)(=O)/N=C1/CC=CO1.O=C=O", "barrier": 161, "error": 4, "type": "loss of carbon dioxide"}, {"product": "C=S(=O)(O)N(C(=O)O)c1ccco1", "barrier": 289, "error": 4, "type": "[1,3] hydrogen shift"}]}


{"reactant": "CC(=O)CN(CF)C(=O)O", "reactions_kj_mol": [{"product": "CC(=O)CNCF.O=C=O", "barrier": 203, "error": 3, "type": "loss of carbon dioxide"}, {"product": "C/C(O)=C\\N(CF)C(=O)O", "barrier": 272, "error": 3, "type": "[1,3] hydrogen shift"}, {"product": "C=C(C)O.O=C(O)/N=C\\F", "barrier": 317, "error": 3}, {"product": "C.O=C1CN(CF)C(=O)O1", "barrier": 324, "error": 3, "type": "loss of methane"}, {"product": "CC(=O)N(CF)CC(=O)O", "barrier": 400, "error": 3}]}


{"reactant": "O=C(O)N(O)Br", "reactions_kj_mol": [{"product": "O=C=O.ONBr", "barrier": 148, "error": 2, "type": "loss of carbon dioxide"}, {"product": "O.O=NC(=O)Br", "barrier": 159, "error": 2, "type": "loss of water"}, {"product": "OC1(O)ON1Br", "barrier": 236, "error": 2}]}


{"reactant": "C=CN(CF)C(=O)O", "reactions_kj_mol": [{"product": "C/C=N/CF.O=C=O", "barrier": 151, "error": 2, "type": "loss of carbon dioxide"}, {"product": "C=CNCF.O=C=O", "barrier": 204, "error": 2, "type": "loss of carbon dioxide"}, {"product": "C/C=N\\CF.O=C=O", "barrier": 239, "error": 2, "type": "loss of carbon dioxide"}, {"product": "C=CO/C(O)=N/CF", "barrier": 310, "error": 2, "type": "[1,3] shift of a group"}]}


{"reactant": "COCN(C(=O)O)C(F)F", "reactions_kj_mol": [{"product": "COCNC(F)F.O=C=O", "barrier": 212, "error": 3, "type": "loss of carbon dioxide"}, {"product": "C=NC(F)F.COC(=O)O", "barrier": 276, "error": 3}, {"product": "COC/N=C/F.O=C(O)F", "barrier": 308, "error": 3}, {"product": "C.O=CN(C(=O)O)C(F)F", "barrier": 395, "error": 9, "type": "loss of methane"}, {"product": "CO/C=N\\C(F)F.O=CO", "barrier": 397, "error": 3, "type": "loss of formic acid"}, {"product": "C=NC(=O)O.COC(F)F", "barrier": 411, "error": 3}, {"product": "COCN=C(F)F.O=CO", "barrier": 450, "error": 3, "type": "loss of formic acid"}]}


{"reactant": "O=C(O)NCO", "reactions_kj_mol": [{"product": "C=O.N=C(O)O", "barrier": 147, "error": 2, "type": "loss of formaldehyde"}, {"product": "NCO.O=C=O", "barrier": 196, "error": 2, "type": "loss of carbon dioxide"}, {"product": "OCN=C(O)O", "barrier": 230, "error": 2, "type": "[1,3] hydrogen shift"}, {"product": "C=NC(=O)O.O", "barrier": 252, "error": 2, "type": "loss of water"}, {"product": "O.O=C=NCO", "barrier": 257, "error": 2, "type": "loss of water"}, {"product": "C=O.NC(=O)O", "barrier": 258, "error": 2, "type": "loss of formaldehyde"}, {"product": "OC1(O)NCO1", "barrier": 268, "error": 2}, {"product": "N=C(O)OCO", "barrier": 294, "error": 2, "type": "[1,3] shift of a group"}]}


{"reactant": "CP(C)N(Br)C(=O)O", "reactions_kj_mol": [{"product": "CP(C)(Br)=NC(=O)O", "barrier": 146, "error": 9, "type": "[1,2] shift of a group"}, {"product": "CP(C)NBr.O=C=O", "barrier": 164, "error": 2, "type": "loss of carbon dioxide"}, {"product": "C=PC.OC(O)=NBr", "barrier": 200, "error": 2}, {"product": "C.C/P=N\\Br.O=C=O", "barrier": 265, "error": 2}]}


{"reactant": "C=C(C)N(C(=O)O)C(=O)OC", "reactions_kj_mol": [{"product": "COC(=O)N=C(C)C.O=C=O", "barrier": 135, "error": 3, "type": "loss of carbon dioxide"}, {"product": "C=C(C)NC(=O)OC.O=C=O", "barrier": 180, "error": 3, "type": "loss of carbon dioxide"}, {"product": "COC(=O)/N=C(\\C)CC(=O)O", "barrier": 244, "error": 3, "type": "[1,3] shift of a group"}, {"product": "C=C=C.COC(=O)N=C(O)O", "barrier": 296, "error": 3}, {"product": "C=C(C)N1C(=O)OCC1(O)O", "barrier": 374, "error": 3}]}


{"reactant": "C=CCN(C(=O)O)C(F)(F)F", "reactions_kj_mol": [{"product": "C=CCNC(F)(F)F.O=C=O", "barrier": 185, "error": 3, "type": "loss of carbon dioxide"}, {"product": "C=CCO/C(O)=N/C(F)(F)F", "barrier": 207, "error": 3, "type": "[3,3] sigmatropic shift"}, {"product": "C=CCO/C(O)=N\\C(F)(F)F", "barrier": 228, "error": 3, "type": "[3,3] sigmatropic shift"}, {"product": "C=CCO.O=C=NC(F)(F)F", "barrier": 279, "error": 3}, {"product": "CC1CN(C(F)(F)F)C(=O)O1", "barrier": 281, "error": 3}, {"product": "O=C1OCCCN1C(F)(F)F", "barrier": 290, "error": 3}]}


{"reactant": "CC(=O)CN(CN)C(=O)O", "reactions_kj_mol": [{"product": "C=N.CC(=O)CN=C(O)O", "barrier": 174, "error": 3}, {"product": "CC(=O)CNCN.O=C=O", "barrier": 179, "error": 3, "type": "loss of carbon dioxide"}, {"product": "C/C(O)=C\\N(CN)C(=O)O", "barrier": 279, "error": 3, "type": "[1,3] hydrogen shift"}, {"product": "CC(=O)CN1CNC1(O)O", "barrier": 306, "error": 3}, {"product": "CC(=O)CN1CNC1=O.O", "barrier": 313, "error": 3, "type": "loss of water"}, {"product": "C.O=C1CN(C(=O)O)CN1", "barrier": 324, "error": 3, "type": "loss of methane"}, {"product": "C.NCN(C=C=O)C(=O)O", "barrier": 377, "error": 3, "type": "loss of methane"}]}


{"reactant": "CSN(Cc1ccccc1)C(=O)O", "reactions_kj_mol": [{"product": "CSNCc1ccccc1.O=C=O", "barrier": 181, "error": 4, "type": "loss of carbon dioxide"}, {"product": "C=S.OC(O)=NCc1ccccc1", "barrier": 206, "error": 4}, {"product": "CSN1CC2=C[C@@H]3C=C[C@H]2[C@@]1(O)O3", "barrier": 380, "error": 4}, {"product": "O=C(O)N1C[C@@H]2C=CC=C[C@H]2CS1", "barrier": 492, "error": 4}]}


{"reactant": "CON(C(=O)O)S(C)(=O)=O", "reactions_kj_mol": [{"product": "CON=S(C)(=O)O.O=C=O", "barrier": 106, "error": 3, "type": "loss of carbon dioxide"}, {"product": "CONS(C)(=O)=O.O=C=O", "barrier": 175, "error": 3, "type": "loss of carbon dioxide"}, {"product": "C=O.CS(=O)(=O)N=C(O)O", "barrier": 224, "error": 3, "type": "loss of formaldehyde"}, {"product": "C=O.CS(=O)(O)=NC(=O)O", "barrier": 235, "error": 3, "type": "loss of formaldehyde"}, {"product": "CON=S(C)(=O)OC(=O)O", "barrier": 242, "error": 3, "type": "[1,3] shift of a group"}]}